Lowest calculated barriers found (gas phase, no zero-point energy; reactants and products apart; closed-shell steps only; machine-learned potential)

Reactant: CS(=O)CC(=O)/N=C\F
Product: [CH2-][S+](C)OC(F)N=C=O
Barrier: 34.7 ± 0.6 kcal/mol
Reaction energy: +16.5 ± 0.7 kcal/mol

Reactant: CC(=O)/C=N/C(=O)CB(O)O
Product: CC(=O)/C=[NH+]/C(=O)C=[B-](O)O
Barrier: 60.0 ± 0.8 kcal/mol
Reaction energy: +20.4 ± 0.8 kcal/mol

Reactant: CC(=O)/C=N/C(=O)CB(O)O
Product: CC(=O)C1NC(=O)CB(O)O1
Barrier: 67.4 ± 0.8 kcal/mol
Reaction energy: -14.2 ± 0.8 kcal/mol

Reactant: CC(=O)/C=N/C(=O)CB(O)O
Product: CC(O)=C=NC(=O)CB(O)O
Barrier: 72.6 ± 0.8 kcal/mol
Reaction energy: +28.5 ± 0.8 kcal/mol

Reactant: CC(=O)/C=N/C(=O)CB(O)O
Product: C=C(O)/C=N/C(=O)CB(O)O
Barrier: 75.4 ± 0.8 kcal/mol
Reaction energy: +3.8 ± 0.8 kcal/mol

Reactant: OC1SCN1O
Product: O=CN(O)CS
Barrier: 33.0 ± 0.4 kcal/mol
Reaction energy: -14.2 ± 0.4 kcal/mol

Reactant: OC1SCN1O
Product: OC(O)N1CS1
Barrier: 41.5 ± 0.5 kcal/mol
Reaction energy: -21.9 ± 0.4 kcal/mol

Reactant: OC1SCN1O
Product: C=NO.OC=S
Barrier: 41.9 ± 0.4 kcal/mol
Reaction energy: +5.6 ± 0.4 kcal/mol

Reactant: OC1SCN1O
Product: OCN1SC1O
Barrier: 51.7 ± 0.6 kcal/mol
Reaction energy: -17.6 ± 0.4 kcal/mol

Reactant: OC1SCN1O
Product: O/C=[S+]/C[N-]O
Barrier: 58.9 ± 2.0 kcal/mol
Reaction energy: +57.4 ± 2.0 kcal/mol

Reactant: OC1SCN1O
Product: CSC(O)N=O
Barrier: 101.8 ± 0.4 kcal/mol
Reaction energy: +7.8 ± 0.4 kcal/mol

Reactant: C=C(C)C(C)C#CP(C)CC
Product: C=C.C=C(C)C(C)C=C=PC
Barrier: 53.0 ± 0.8 kcal/mol
Reaction energy: +30.6 ± 0.8 kcal/mol

Reactant: C=C(C)C(C)C#CP(C)CC
Product: CCP(C)C1=CC(C)=C(C)C1
Barrier: 70.0 ± 2.1 kcal/mol
Reaction energy: -32.6 ± 0.8 kcal/mol

Reactant: C=C(C)C(C)C#CP(C)CC
Product: C=C=C.CC=C=CP(C)CC
Barrier: 72.9 ± 0.8 kcal/mol
Reaction energy: +40.9 ± 0.8 kcal/mol

Reactant: C=C(C)C(C)C#CP(C)CC
Product: C=C(C)C(C)=C=C=PC.CC
Barrier: 84.3 ± 0.8 kcal/mol
Reaction energy: +23.0 ± 0.8 kcal/mol

Reactant: [N-]=[N+]=Cc1ccc(C(N)=O)cc1
Product: NC(=O)C1=CC2N=NC=C2C=C1
Barrier: 36.3 ± 0.8 kcal/mol
Reaction energy: +20.8 ± 0.8 kcal/mol

Reactant: [N-]=[N+]=Cc1ccc(C(N)=O)cc1
Product: N=C=O.[N-]=[N+]=Cc1ccccc1
Barrier: 78.2 ± 1.0 kcal/mol
Reaction energy: +18.2 ± 0.8 kcal/mol

Reactant: C/C(O[B-](F)(F)F)=[O+]/CC(C)(C)C
Product: CC(C)(C)COC(C)(F)OB(F)F
Barrier: 31.3 ± 0.9 kcal/mol
Reaction energy: +20.7 ± 0.9 kcal/mol

Reactant: C/C(O[B-](F)(F)F)=[O+]/CC(C)(C)C
Product: CC1(C)COC(C)([OH+][B-](F)(F)F)C1
Barrier: 78.5 ± 0.9 kcal/mol
Reaction energy: +10.5 ± 0.9 kcal/mol

Reactant: C#[N+][O-].ClCc1ccccc1
Product: [O-][N+]1=C[C@@H]2C=C[C@@]1(CCl)C=C2
Barrier: 39.5 ± 0.8 kcal/mol
Reaction energy: +9.1 ± 0.8 kcal/mol

Reactant: C=C(CN)CCO
Product: C=C(C)CN.C=O
Barrier: 44.0 ± 0.5 kcal/mol
Reaction energy: +18.9 ± 0.5 kcal/mol

Reactant: C=C(CN)CCO
Product: CC1(CN)CCO1
Barrier: 62.9 ± 0.5 kcal/mol
Reaction energy: +3.4 ± 0.5 kcal/mol

Reactant: C=C(CN)CCO
Product: C=CC(=C)CN.O
Barrier: 70.3 ± 0.5 kcal/mol
Reaction energy: +9.9 ± 0.5 kcal/mol

Reactant: C=C(CN)CCO
Product: NCC1CCOC1
Barrier: 78.9 ± 0.5 kcal/mol
Reaction energy: -6.3 ± 0.5 kcal/mol